Computed reactions, easiest found (electronic energies, gas phase; relative to separate molecules; products apart, ions in contact; closed-shell steps only)

Reactant: CC(C)=C(N)SCO
Product: C=O.CC(C)C(N)=S
Reaction energy: 4.6 ± 0.6 kcal/mol
Barrier: 26.4 ± 0.6 kcal/mol

Reactant: CC(C)=C(N)SCO
Product: C=O.CC(C)=C(N)S
Reaction energy: 20.7 ± 0.6 kcal/mol
Barrier: 56.5 ± 0.6 kcal/mol

Reactant: CC(C)=C(N)SCO
Product: CC1(C)OCSC1N
Reaction energy: -8.5 ± 0.6 kcal/mol
Barrier: 66.8 ± 0.6 kcal/mol

* * *

Reactant: CCS/C=C(\C)C(=S)N(C)C
Product: C=C.CC(C=S)C(=S)N(C)C
Reaction energy: 30.0 ± 0.8 kcal/mol
Barrier: 54.1 ± 0.8 kcal/mol

Reactant: CCS/C=C(\C)C(=S)N(C)C
Product: C=C(C=S)C(=S)N(C)C.CC
Reaction energy: 21.3 ± 0.8 kcal/mol
Barrier: 64.4 ± 0.8 kcal/mol

Reactant: CCS/C=C(\C)C(=S)N(C)C
Product: C=[N+](C)/C([S-])=C(/C)CSCC
Reaction energy: 31.0 ± 0.8 kcal/mol
Barrier: 66.6 ± 0.8 kcal/mol

Reactant: CCS/C=C(\C)C(=S)N(C)C
Product: CCS/C(=C(\C)C=S)N(C)C
Reaction energy: 12.5 ± 0.8 kcal/mol
Barrier: 68.4 ± 0.9 kcal/mol

Reactant: CCS/C=C(\C)C(=S)N(C)C
Product: CCSC1C/C1=C(\S)N(C)C
Reaction energy: 36.5 ± 0.8 kcal/mol
Barrier: 76.8 ± 0.8 kcal/mol

Reactant: CCS/C=C(\C)C(=S)N(C)C
Product: C=NC.CCS/C=C(\C)C=S
Reaction energy: 28.3 ± 0.8 kcal/mol
Barrier: 84.0 ± 0.8 kcal/mol

Reactant: CCS/C=C(\C)C(=S)N(C)C
Product: C#CC.CC[S-].CN(C)C#[S+]
Reaction energy: 101.0 ± 2.1 kcal/mol
Barrier: 104.3 ± 2.2 kcal/mol

* * *

Reactant: CCSC(=N)Cl.CN(C)OC=N
Product: CC[O+](C=N)N(C)C.N=C([S-])Cl
Reaction energy: 59.8 ± 0.9 kcal/mol
Barrier: 87.1 ± 0.8 kcal/mol

* * *

Reactant: N=C1CCCO/C1=N/F
Product: N#COCCCC(=N)F
Reaction energy: -41.6 ± 0.6 kcal/mol
Barrier: 56.7 ± 0.7 kcal/mol

Reactant: N=C1CCCO/C1=N/F
Product: C=CCC(=N)C(=O)NF
Reaction energy: -2.8 ± 0.6 kcal/mol
Barrier: 59.5 ± 0.6 kcal/mol

Reactant: N=C1CCCO/C1=N/F
Product: C=CCC(=N)/C(O)=N\F
Reaction energy: 4.0 ± 0.6 kcal/mol
Barrier: 75.4 ± 0.6 kcal/mol

* * *

Reactant: CP(C)C1CC(=O)NC1=O
Product: CP(C)C1CC(O)=NC1=O
Reaction energy: 15.9 ± 0.7 kcal/mol
Barrier: 54.1 ± 0.7 kcal/mol

Reactant: CP(C)C1CC(=O)NC1=O
Product: CP(C)C1CC(=O)N=C1O
Reaction energy: 17.7 ± 0.7 kcal/mol
Barrier: 54.9 ± 0.7 kcal/mol

Reactant: CP(C)C1CC(=O)NC1=O
Product: C=PC.O=C1CC=C(O)N1
Reaction energy: 56.9 ± 0.7 kcal/mol
Barrier: 55.5 ± 0.7 kcal/mol

Reactant: CP(C)C1CC(=O)NC1=O
Product: CP(C)C1=C(O)NC(=O)C1
Reaction energy: 18.8 ± 0.7 kcal/mol
Barrier: 78.2 ± 0.7 kcal/mol

Reactant: CP(C)C1CC(=O)NC1=O
Product: CP(C)C1C=C(O)NC1=O
Reaction energy: 23.6 ± 0.7 kcal/mol
Barrier: 78.7 ± 0.7 kcal/mol

Reactant: CP(C)C1CC(=O)NC1=O
Product: CP(C)C(C=C=O)C(N)=O
Reaction energy: 32.1 ± 0.7 kcal/mol
Barrier: 83.8 ± 0.7 kcal/mol

Reactant: CP(C)C1CC(=O)NC1=O
Product: CP(C)C(=C=O)CC(=N)O
Reaction energy: 40.6 ± 0.7 kcal/mol
Barrier: 89.1 ± 0.7 kcal/mol

Reactant: CP(C)C1CC(=O)NC1=O
Product: CP(C)CCC(=O)N=C=O
Reaction energy: 20.5 ± 0.7 kcal/mol
Barrier: 107.1 ± 0.7 kcal/mol

Reactant: CP(C)C1CC(=O)NC1=O
Product: CC(C(=O)N=C=O)P(C)C
Reaction energy: 20.5 ± 0.7 kcal/mol
Barrier: 109.9 ± 0.7 kcal/mol

* * *

Reactant: O=C1CCC(=O)C1=O
Product: O=C1CCC1=O.[C-]#[O+]
Reaction energy: 12.0 ± 0.3 kcal/mol
Barrier: 54.8 ± 0.3 kcal/mol

Reactant: O=C1CCC(=O)C1=O
Product: O=C1CC=C(O)C1=O
Reaction energy: -6.8 ± 0.3 kcal/mol
Barrier: 72.0 ± 0.3 kcal/mol

Reactant: O=C1CCC(=O)C1=O
Product: O=C=CCC=O.[C-]#[O+]
Reaction energy: 12.4 ± 0.3 kcal/mol
Barrier: 75.7 ± 0.4 kcal/mol

Reactant: O=C1CCC(=O)C1=O
Product: O=C=CCC(O)=C=O
Reaction energy: 31.6 ± 0.3 kcal/mol
Barrier: 77.5 ± 0.3 kcal/mol

Reactant: O=C1CCC(=O)C1=O
Product: O=C=CCC(=O)C=O
Reaction energy: 13.1 ± 0.3 kcal/mol
Barrier: 80.3 ± 0.4 kcal/mol

Reactant: O=C1CCC(=O)C1=O
Product: C=CC(=O)C(=O)C=O
Reaction energy: 16.6 ± 0.3 kcal/mol
Barrier: 80.6 ± 0.4 kcal/mol